Loss of formaldehyde: 11 computed examples (gas phase, no zero-point energy; products apart; closed-shell steps only)

reaction energy, barrier in kcal/mol
O=C1C=CSCN1CO>>C=O.OC1=NCSC=C1  29.0 ± 0.6  29.5 ± 0.6
CCC/C(=N\N)SCOC>>C=O.CCC/C(=N\N)SC  6.4 ± 0.7  78.4 ± 0.7
COCC(CCCO)N=O>>C=O.CCC(COC)N=O  18.0 ± 0.7  93.6 ± 0.7
OC/[S+]=C(/O)C1=[BH-]S1>>C=O.OC(=S)C1BS1  -0.3 ± 0.6  28.2 ± 0.6
BCC(=O)OC>>BC[C]O.C=O  85.4 ± 0.4  106.1 ± 0.4
CC[C@H](C)[C@H](O)CO>>C=O.CCC(C)CO  22.1 ± 0.3  104.3 ± 0.3
C=C(C)C1(CO)CC1>>C=O.CC(C)=C1CC1  29.4 ± 0.3  50.4 ± 0.3
C=CC(CCC)OC>>C/C=C\CCC.C=O  10.0 ± 0.3  49.9 ± 0.4
COCC(N=O)C(C)C>>C=O.CC(C)C(C)N=O  6.2 ± 0.6  88.6 ± 2.1
CC(=O)NC(CO)N=O>>C=O.CC(=O)N/C=N/O  8.2 ± 0.6  32.0 ± 0.6
C=CC(=C=CS)OC>>C=O.CC=C=C=CS  20.4 ± 0.6  63.5 ± 0.6